[1,5] hydrogen shift, calculated barrier and reaction energy (gas phase, no zero-point energy; closed-shell steps only)

(barrier, reaction energy; kJ/mol)
N=C([SiH3])/C=C(\N)S → N=C(S)/C=C(\N)[SiH3]: 26 ± 2, -20 ± 2
O=[N+]([O-])c1ccc(CO[O-])cc1 → [O-][N+]([O-])=C1C=C=C(COO)C=C1: 51 ± 4, 49 ± 4
[O-]OCc1ccc(Cl)cc1 → OOCc1[c-]cc(Cl)cc1: 53 ± 3, 51 ± 3
CP(C)CO[O-] → [CH2-]P(C)COO: 55 ± 2, 49 ± 2
[BH3-]O[N+](=O)/C=C\c1ccncc1 → BO/[N+]([O-])=C\Cc1ccncc1: 75 ± 4, -167 ± 4
CC/C(B(C)N)=C(\N=O)OC → C/C=C(B(C)N)/C(=N\O)OC: 82 ± 9, -84 ± 9
C=C(O)C(=C)/C(O)=C(\S)Cl → C=C(O)/C(C)=C(\O)C(=S)Cl: 120 ± 3, -21 ± 3
CC(C)=C/C(=C\O)C(C)C → CC(C)/C=C(\C=O)C(C)C: 130 ± 2, -18 ± 2
C=C=C(C=S)C(C)(N)Cl → C#C/C(=C\S)C(C)(N)Cl: 134 ± 3, 7 ± 3
C/C(O)=C(\F)CN=O → C/C([O-])=C(\F)C[NH+]=O: 137 ± 9, 60 ± 9
C/C(COCN)=C(\N)C(=O)S → CC(=C\OCN)/C(N)=C(\O)S: 156 ± 3, 52 ± 3
C/C=N/C(C)=C\CC(C)C → CC/N=C(C)\C=C/C(C)C: 159 ± 3, 13 ± 3
C/C=C(/C/C(Cl)=C/F)C(=O)Cl → C=C/C(C/C(Cl)=C/F)=C(\O)Cl: 162 ± 3, 63 ± 3
CN/C(F)=C(C)\C(N)=N/O → CNC(F)/C(C)=C(/N)N=O: 181 ± 3, 57 ± 3
C=C(NC)C(=C=N)CCl → CN/C(C)=C(/C#N)CCl: 181 ± 3, -126 ± 3
NC1=NC[SiH2]N=C1C=C=S → NC1=C(C=C=S)N[SiH2]C=N1: 208 ± 3, 10 ± 3
CC(C#CC(=O)O)N=O → CC(=C=C=C(O)O)N=O: 239 ± 3, 81 ± 3
CC(C)N(O)C(=O)C#N → CC(C)N([O-])C(=O)C#[NH+]: 254 ± 9, 216 ± 9
CNC(C#C/C=C/Br)NOC → CNC(=C=C=CCBr)NOC: 275 ± 3, -12 ± 3
C/C(S)=C(\C#N)OC(N)N → C=C(S)C(=C=N)OC(N)N: 292 ± 3, 142 ± 3
C=CC1=CCC1CC → C/C=C1/C=CC1CC: 338 ± 1, 10 ± 1
NC1CN=N/C1=C/O → NC1C=NN=C1CO: 343 ± 2, 15 ± 2
C=C=C/C(=N\C)C(=C)Br → C#C/C=C(/NC)C(=C)Br: 356 ± 3, -6 ± 3
N#CC1=C(F)CS1 → N=C=C1SC=C1F: 409 ± 3, 118 ± 2